Calculated start, saddle point and product (electronic energies, gas phase; ±0.8 kcal/mol)

CC[C@@]1(O)[C@H](C)CP1C → CCC(=O)C(C)CPC

24
reactant, positions in Å
C 0.924 2.048 -1.297
C 0.915 0.544 -1.044
C 0.430 0.190 0.350
O 1.226 0.927 1.258
C -1.119 0.340 0.485
C -1.569 0.707 1.889
C -1.446 -1.132 0.137
P 0.245 -1.651 0.721
C 0.991 -2.564 -0.687
H 1.241 2.259 -2.317
H -0.067 2.479 -1.160
H 1.605 2.546 -0.613
H 0.273 0.050 -1.776
H 1.923 0.145 -1.178
H 1.108 0.550 2.133
H -1.533 1.058 -0.226
H -1.203 1.693 2.173
H -1.208 -0.016 2.622
H -2.657 0.714 1.945
H -1.570 -1.287 -0.935
H -2.296 -1.559 0.664
H 0.652 -3.598 -0.640
H 2.076 -2.567 -0.577
H 0.730 -2.147 -1.658

24
transition state, 52.0 kcal/mol above the reactant
C 0.419 2.292 -1.772
C 0.653 0.810 -1.454
C 0.451 0.488 -0.017
O 1.385 1.097 0.790
C -0.923 0.181 0.518
C -1.147 0.670 1.945
C -1.251 -1.326 0.393
P -0.114 -2.440 1.347
C 1.085 -2.842 0.013
H 0.580 2.495 -2.830
H -0.600 2.587 -1.522
H 1.102 2.911 -1.194
H -0.025 0.192 -2.045
H 1.670 0.540 -1.747
H 1.191 0.891 1.707
H -1.649 0.702 -0.121
H -0.974 1.743 2.028
H -0.498 0.154 2.657
H -2.172 0.466 2.251
H -1.230 -1.621 -0.660
H -2.266 -1.495 0.760
H 0.580 -3.357 -0.807
H 1.872 -3.486 0.400
H 1.529 -1.925 -0.378

24
product, -5.0 kcal/mol relative to the reactant
C 0.330 2.210 -1.932
C 0.591 0.774 -1.470
C 0.429 0.699 0.032
O 1.351 0.957 0.775
C -0.946 0.333 0.558
C -1.153 0.822 1.981
C -1.198 -1.184 0.424
P -0.037 -2.385 1.243
C 1.319 -2.487 -0.002
H 0.449 2.295 -3.010
H -0.681 2.529 -1.679
H 1.032 2.890 -1.453
H -0.102 0.092 -1.964
H 1.610 0.481 -1.720
H 0.598 -1.488 2.127
H -1.673 0.825 -0.100
H -1.007 1.899 2.045
H -0.443 0.358 2.662
H -2.163 0.587 2.316
H -1.233 -1.478 -0.628
H -2.195 -1.383 0.823
H 0.937 -2.986 -0.892
H 2.114 -3.109 0.408
H 1.742 -1.524 -0.279

Changing bonds at start, saddle and product (Å; atoms numbered as listed): C3–P8 1.89, 3.28, 3.35; O4–H15 0.96, 0.96, 2.89; P8–H15 2.75, 3.60, 1.41


CO/C(=C(\C)S)C1OCSO1 → CO/C(=C/OCSO)C(C)=S

21
reactant, positions in Å
C 0.484 1.384 2.142
O 0.473 0.024 1.722
C 0.328 -0.100 0.354
C 1.397 -0.350 -0.417
C 2.773 -0.505 0.160
S 1.383 -0.554 -2.162
C -1.098 -0.001 -0.091
O -1.519 -1.196 -0.715
C -2.779 -0.989 -1.299
S -2.845 0.829 -1.633
O -1.281 1.021 -1.063
H 0.520 1.376 3.227
H -0.415 1.908 1.809
H 1.361 1.899 1.743
H 2.728 -0.548 1.243
H 3.230 -1.422 -0.213
H 3.410 0.325 -0.147
H 0.146 -0.106 -2.388
H -1.740 0.214 0.770
H -3.594 -1.245 -0.622
H -2.829 -1.573 -2.213

21
transition state, 28.4 kcal/mol above the reactant
C 0.774 1.157 2.195
O 0.439 -0.173 1.805
C 0.259 -0.308 0.438
C 1.309 -0.264 -0.448
C 2.721 -0.386 0.040
S 1.052 0.067 -2.106
C -1.108 -0.383 0.062
O -1.541 -1.314 -0.768
C -2.816 -0.994 -1.303
S -2.499 0.449 -2.354
O -1.459 1.142 -1.303
H 0.880 1.146 3.276
H -0.014 1.854 1.907
H 1.713 1.474 1.738
H 2.754 -0.710 1.077
H 3.246 -1.110 -0.582
H 3.242 0.565 -0.068
H -0.317 0.752 -1.773
H -1.842 0.020 0.754
H -3.502 -0.754 -0.489
H -3.164 -1.835 -1.892

21
product, 3.0 kcal/mol relative to the reactant
C 0.945 1.432 1.987
O 0.602 0.054 1.864
C 0.246 -0.286 0.576
C 1.333 -0.363 -0.407
C 2.637 -0.891 0.115
S 1.163 0.138 -1.952
C -1.038 -0.622 0.370
O -1.470 -1.228 -0.757
C -2.740 -0.794 -1.230
S -2.579 0.313 -2.619
O -1.776 1.549 -1.885
H 1.264 1.583 3.014
H 0.079 2.059 1.770
H 1.758 1.702 1.308
H 2.475 -1.845 0.618
H 3.352 -1.005 -0.693
H 3.041 -0.209 0.863
H -0.834 1.285 -1.890
H -1.754 -0.507 1.178
H -3.293 -0.313 -0.423
H -3.285 -1.663 -1.598

Changing bonds at start, saddle and product (Å; atoms numbered as listed): S6–H18 1.34, 1.57, 2.30; C7–O11 1.42, 2.08, 3.22; O11–H18 2.25, 1.29, 0.98